Calculated reactions (electronic energies, gas phase; closed-shell steps only; machine-learned potential)

reaction, barrier (eV)
OC[Si@H]1COC[C@@H](O)C1>>C[Si@]1(O)COC[C@@H](O)C1  2.80 ± 0.03
OC[Si@H]1COC[C@@H](O)C1>>O.OC[SiH]1C=CCOC1  2.90 ± 0.03
OC[Si@H]1COC[C@@H](O)C1>>O.OC[SiH]1CC=COC1  3.27 ± 0.03
OC[Si@H]1COC[C@@H](O)C1>>C=C(O)C[SiH](CO)CO  3.57 ± 0.03
OC[Si@H]1COC[C@@H](O)C1>>C[SiH](CO)COCC=O  3.74 ± 0.03
CN1OC(F)(Br)N(O)CC1=O>>CN(Br)C(=O)CN(O)C(=O)F  2.24 ± 0.09
CN1OC(F)(Br)N(O)CC1=O>>CN1O[C@](F)(Br)N2C[C@@]1(O)O2  2.45 ± 0.03
CN1OC(F)(Br)N(O)CC1=O>>C=NC(=O)CN(O)C(O)(F)Br  2.63 ± 0.03
CN1OC(F)(Br)N(O)CC1=O>>CN1OC(F)(Br)N=CC1=O.O  2.85 ± 0.03
CN1OC(F)(Br)N(O)CC1=O>>CN1OC(F)(Br)N(O)C=C1O  3.22 ± 0.03
CN1OC(F)(Br)N(O)CC1=O>>CC(=O)N(C)OC(F)(Br)N=O  5.07 ± 0.03
CC(N)(N)C1(N)CC1>>CC(=N)C1(N)CC1.N  2.47 ± 0.03
CC(N)(N)C1(N)CC1>>C=C(N)C1(N)CC1.N  2.99 ± 0.02
CC(N)(N)C1(N)CC1>>CC(N)(N)C1([NH3+])[CH-]C1  3.03 ± 0.02
CC(N)(N)C1(N)CC1>>CC1(N)[NH2+]CC[C-]1N  3.41 ± 0.09
CC(N)(N)C1(N)CC1>>CCC(=N)C(C)(N)N  3.58 ± 0.03
C=C(CNCN)SCO>>C=O.CC(=S)CNCN  1.69 ± 0.03
C=C(CNCN)SCO>>C=C(CN)SCO.C=N  2.28 ± 0.03
C=C(CNCN)SCO>>C=C(C)SCO.N=CN  2.41 ± 0.03
C=C(CNCN)SCO>>C=C(S)CNCN.C=O  2.45 ± 0.03
C=C(CNCN)SCO>>C=NCC(=C)SCO.N  2.72 ± 0.03
C=C(CNCN)SCO>>C#CCNCN.OCS  3.76 ± 0.03